Isomers by computed energy, kJ/mol (gas phase, no zero-point energy; best shapes found; ±3 kJ/mol)

CC/C(C=O)=C/C(C)S  0
CCC1=COSC(C)C1  27
C/C=C/C(=C\OS)CC  110
C/C=C/[C@H](CC)[C@@H]1OS1  124
CCC1=C[C@H](C)[C@@H]1OS  145
CC/C=C(\C=[O+]/[S-])CC  201